Calculated reactions and barriers (electronic energies, gas phase; relative to separate molecules; ±0.5 kcal/mol)

reactant: Nc1ccc(/[CH:1]=[CH:2]/O)cc1.[N+](#[CH:3])[O-:4]
product: Nc1ccc([C@H:1]2[C@H:2](O)[O:4]N=[CH:3]2)cc1
bonds: formed C1-C3, C2-O4
barrier: 11 kcal/mol
reaction energy: -49 kcal/mol

reactant: CC[OH:3].NC/[CH:1]=[CH:2]/O
product: CC[O:3][CH:2](O)[CH2:1]CN
bonds: broken O3-H4; formed C1-H4, C2-O3
barrier: 48 kcal/mol
reaction energy: -24 kcal/mol

reactant: CC[OH:3].NC/[CH:1]=[CH:2]/O
product: CC[O:3][CH:1](CN)[CH2:2]O
bonds: broken O3-H4; formed C1-O3, C2-H4
barrier: 62 kcal/mol
reaction energy: -16 kcal/mol

reactant: NC/[CH:1]=[CH:2]/O.OC[CH3:3]
product: NC[CH2:1][CH:2](O)[CH2:3]CO
bonds: broken C3-H4; formed C1-H4, C2-C3
barrier: 91 kcal/mol
reaction energy: -22 kcal/mol

reactant: O=C[C@:1]12CN[C@H:2]1C2
product: [O-]/C=[C:1]1\C[NH+]=[CH:2]C1
bonds: broken C1-C2
barrier: 16 kcal/mol
reaction energy: 9 kcal/mol

reactant: O=C[C@:1]12CN[C@H:2]1C2
product: [O-]/C=[C:1]1/C[NH+]=[CH:2]C1
bonds: broken C1-C2
barrier: 17 kcal/mol
reaction energy: 9 kcal/mol

reactant: C(=[O:1])[C@:2]12C[NH:3][C@H:4]1C2
product: C(/[OH:1])=[C:2]1/C[N:3]=[CH:4]C1
bonds: broken C2-C4, N3-H5; formed O1-H5
barrier: 40 kcal/mol
reaction energy: -28 kcal/mol

reactant: O=C[C@@:1]12C[C@@H]1N[CH2:2]2
product: [O-]/C=[C:1]1/CC1[NH+]=[CH2:2]
bonds: broken C1-C2
barrier: 55 kcal/mol
reaction energy: 45 kcal/mol

reactant: O=C[C@]12C[NH:1][C@H]1[CH2:2]2
product: O=C[C@]12C[NH2+:1][C@H]1[CH-:2]2
bonds: broken C2-H3; formed N1-H3
barrier: 66 kcal/mol
reaction energy: 56 kcal/mol